Computed reactions, easiest found (electronic energies, gas phase; relative to separate molecules; products apart, ions in contact; closed-shell steps only; machine-learned potential)

Reactant: CN=C=NC(C)N
Product: CC=N.CNC#N
Barrier: 28.7 ± 0.5 kcal/mol
Reaction energy: 12.4 ± 0.5 kcal/mol

Reactant: CN=C=NC(C)N
Product: CC=N.CN=C=N
Barrier: 45.1 ± 0.5 kcal/mol
Reaction energy: 16.0 ± 0.5 kcal/mol

Reactant: CN=C=NC(C)N
Product: C/C=N/C(N)=N/C
Barrier: 47.6 ± 0.5 kcal/mol
Reaction energy: -8.8 ± 0.5 kcal/mol

Reactant: C=C(C)C(NC)[BH-]1[NH2+]O1
Product: CN/C=C(\C)COBN
Barrier: 38.4 ± 0.6 kcal/mol
Reaction energy: -69.2 ± 0.6 kcal/mol

Reactant: SCC1CCC1.[CH2-][S+](C)C
Product: C[S+](C)C.[S-]CC1CCC1
Barrier: 3.3 ± 0.7 kcal/mol
Reaction energy: -10.4 ± 0.7 kcal/mol

Reactant: NN[C@@H]1[C@H]2O[C@@H]12
Product: NN/C=C\C=O
Barrier: 22.5 ± 0.4 kcal/mol
Reaction energy: -71.5 ± 0.4 kcal/mol

Reactant: C#C/C=C(\N)O.CO/C=C/S
Product: C=C(/C=C(\N)O)S/C=C/OC
Barrier: 56.6 ± 2.2 kcal/mol
Reaction energy: -35.2 ± 0.8 kcal/mol

Reactant: CC(=N)OC(=O)C#CC=N
Product: CC#N.N=CC#CC(=O)O
Barrier: 20.8 ± 0.7 kcal/mol
Reaction energy: 0.2 ± 0.7 kcal/mol

Reactant: CC(=N)OC(=O)C#CC=N
Product: CC(=O)NC(=C=C=O)C=N
Barrier: 39.7 ± 0.7 kcal/mol
Reaction energy: -18.8 ± 0.7 kcal/mol

Reactant: CC(=N)CC(CC[SiH3])=C(C)C
Product: CC1=CC(CC[SiH3])C(C)(C)N1
Barrier: 70.6 ± 0.8 kcal/mol
Reaction energy: -9.9 ± 0.8 kcal/mol

Reactant: CC(=N)CC(CC[SiH3])=C(C)C
Product: CC1=NC(C)(C)C(CC[SiH3])C1
Barrier: 86.3 ± 0.8 kcal/mol
Reaction energy: -17.4 ± 0.8 kcal/mol

Reactant: CC(=N)CC(CC[SiH3])=C(C)C
Product: C.CC(C)=C(CC#N)CC[SiH3]
Barrier: 99.7 ± 0.9 kcal/mol
Reaction energy: 5.5 ± 0.8 kcal/mol

Reactant: CC(N)/C=C(/CO)C(=O)SS
Product: C[C@@H]1C=C(CO)[C@@](O)(SS)N1
Barrier: 32.6 ± 0.8 kcal/mol
Reaction energy: -4.4 ± 0.8 kcal/mol

Reactant: CC(N)/C=C(/CO)C(=O)SS
Product: C=O.CC(N)C=C=C(O)SS
Barrier: 54.6 ± 0.8 kcal/mol
Reaction energy: 49.6 ± 0.8 kcal/mol

Reactant: CC(N)/C=C(/CO)C(=O)SS
Product: C=O.CC(N)/C=C\C(=O)SS
Barrier: 88.6 ± 0.8 kcal/mol
Reaction energy: 18.6 ± 0.8 kcal/mol